Calculated reactions, lowest barriers found (gas phase, no zero-point energy; relative to separate molecules; products apart, ions in contact)

C#[N+][O-].CO/C=C\CCl
* CO[C@@H]1C=NO[C@@H]1CCl, activation energy 65 ± 3 kJ/mol, energy change -178 ± 3 kJ/mol  ([3+2] cycloaddition)
* CO/C=C\CCl.[C-]#[N+]O, activation energy 184 ± 3 kJ/mol, energy change 61 ± 3 kJ/mol  (hydrogen shift, carried by another molecule)

[SiH3]/C=C/CCl.c1ccoc1
* [SiH3][C@@H]1[C@@H](CCl)[C@H]2C=C[C@@H]1O2, activation energy 84 ± 3 kJ/mol, energy change -52 ± 3 kJ/mol  ([4+2] cycloaddition)
* ClC/C=C/[SiH2]C1C=CCO1, activation energy 151 ± 3 kJ/mol, energy change -28 ± 3 kJ/mol  (addition)
* [SiH3][C@@H](/C=C\Cl)[C@@H]1C=COC1, activation energy 176 ± 3 kJ/mol, energy change -22 ± 3 kJ/mol  (addition)
* [SiH3][C@@H](/C=C/Cl)[C@@H]1CC=CO1, activation energy 181 ± 3 kJ/mol, energy change -26 ± 3 kJ/mol  (addition)
* [SiH3][C@@H](/C=C/Cl)[C@H]1C=COC1, activation energy 181 ± 3 kJ/mol, energy change -15 ± 3 kJ/mol  (addition)
* C=C[C@@H]([SiH3])[C@@H]1OC=C[C@@H]1Cl, activation energy 189 ± 3 kJ/mol, energy change -32 ± 3 kJ/mol
* [SiH3]/C=C(/CCl)C1C=CCO1, activation energy 225 ± 3 kJ/mol, energy change -24 ± 3 kJ/mol  (addition)

C=CCCl.c1ccoc1
* ClC[C@@H]1C[C@H]2C=C[C@@H]1O2, activation energy 96 ± 3 kJ/mol, energy change -63 ± 3 kJ/mol  ([4+2] cycloaddition)
* ClC[C@@H]1C[C@@H]2C=C[C@H]1O2, activation energy 102 ± 3 kJ/mol, energy change -56 ± 3 kJ/mol  ([4+2] cycloaddition)
* Cl/C=C/CC1CC=CO1, activation energy 163 ± 3 kJ/mol, energy change -36 ± 3 kJ/mol  (addition)
* Cl/C=C/CC1C=COC1, activation energy 190 ± 3 kJ/mol, energy change -26 ± 3 kJ/mol  (addition)
* C=CCC1C=C[O+]=C1.[Cl-], activation energy 200 ± 3 kJ/mol, energy change 166 ± 3 kJ/mol
* ClC/C=C\C1C=CCO1, activation energy 220 ± 3 kJ/mol, energy change -11 ± 3 kJ/mol  (addition)
* ClC/C=C/C1C=CCO1, activation energy 230 ± 3 kJ/mol, energy change -19 ± 3 kJ/mol  (addition)

FC/C=C/CCl.c1ccoc1
* FC[C@@H]1[C@@H](CCl)[C@H]2C=C[C@@H]1O2, activation energy 97 ± 3 kJ/mol, energy change -66 ± 3 kJ/mol  ([4+2] cycloaddition)
* FC/C=C(/CCl)C1C=CCO1, activation energy 225 ± 3 kJ/mol, energy change -14 ± 3 kJ/mol  (addition)
* FC/C(=C/CCl)C1C=CCO1, activation energy 229 ± 3 kJ/mol, energy change -14 ± 3 kJ/mol  (addition)
* F/C=C/[C@@H](CCl)[C@@H]1C=COC1, activation energy 234 ± 9 kJ/mol, energy change -26 ± 3 kJ/mol  (addition)
* FC/C=C/[C@@H](Cl)[C@H]1CC=CO1, activation energy 376 ± 3 kJ/mol, energy change -37 ± 3 kJ/mol  (addition)